Computed barriers for different R in [R]CC=C=O ([1,3] hydrogen shift) (gas phase, electronic energies; closed-shell steps only; lowest routes found; machine-learned potential)

R = silyl: O=C=CC[SiH3] → O=C/C=C/[SiH3]

barrier, kcal/mol
CCCC=C=O → CC/C=C/C=O: 69.6 ± 0.2
CSCC=C=O → CS/C=C/C=O: 61.3 ± 0.4
O=C=CCBr → O=C/C=C/Br: 68.7 ± 0.3
O=C=CCO → O=C/C=C/O: 55.7 ± 0.2
CC=C=O → C=CC=O: 74.8 ± 0.2
O=C=CCCCl → O=C/C=C/CCl: 72.7 ± 0.4
NCC=C=O → N/C=C/C=O: 50.7 ± 0.3
C[Si](C)(C)CC=C=O → C[Si](C)(C)/C=C/C=O: 72.8 ± 0.6
O=C=CCB(O)O → O=C/C=C/B(O)O: 75.7 ± 0.5
O=C=CCc1ccco1 → O=C/C=C/c1ccco1: 63.5 ± 0.4
O=C=CCc1ccccc1 → O=C/C=C/c1ccccc1: 64.0 ± 0.4
O=C=CCc1ccncc1 → O=C/C=C/c1ccncc1: 66.2 ± 0.7
O=C=CCOC(F)(F)F → O=C/C=C/OC(F)(F)F: 65.3 ± 0.6
CC(C)(C)CC=C=O → CC(C)(C)/C=C/C=O: 69.7 ± 0.3
O=C=CC[SiH3] → O=C/C=C/[SiH3]: 74.1 ± 0.4
O=C=CCc1cccs1 → O=C/C=C/c1cccs1: 62.9 ± 0.6
CCC=C=O → C/C=C/C=O: 69.5 ± 0.2
COCC=C=O → CO/C=C/C=O: 57.8 ± 0.2
CN(C)CC=C=O → CN(C)/C=C/C=O: 48.8 ± 0.5
O=C=CCCl → O=C/C=C/Cl: 67.5 ± 0.3
O=C=CCF → O=C/C=C/F: 65.1 ± 0.3
O=C=CCC=O → O=C/C=C/C=O: 74.6 ± 0.3
CP(C)CC=C=O → CP(C)/C=C/C=O: 70.7 ± 0.5
NCCC=C=O → NC/C=C/C=O: 70.5 ± 0.4